Computed reactions and barriers (electronic energies, gas phase; products apart; ±0.7 kcal/mol)

reactant: C[SiH2]C(=O)[C@@H:3]1CN[C@H:2]1[BH:1]C
product: C[SiH2]C(=O)[CH:3]1C[NH+]=[CH:2][BH-:1]1C
bonds: broken C2-C3; formed B1-C3
reaction energy: -27.1 kcal/mol
barrier: 9.3 kcal/mol

reactant: CB[C@@H]1[NH:1][CH2:2][C@H:3]1C([SiH2]C)=[O:4]
product: CBC([N:1]=[CH2:2])/[CH:3]=C(/[SiH2]C)[OH:4]
bonds: broken N1-H5, C2-C3; formed O4-H5
reaction energy: -4.5 kcal/mol
barrier: 35.4 kcal/mol

reactant: CB[C@@H]1NC[C@H:1]1[C:2](=O)[SiH2:3]C
product: CB[C@@H]1NC[C@H:1]1[SiH2:3]C.[O+]#[C-:2]
bonds: broken C1-C2, C2-Si3; formed C1-Si3
reaction energy: -2.5 kcal/mol
barrier: 53.0 kcal/mol